Retro-[4+2] cycloaddition, calculated (electronic energies, gas phase; products apart; closed-shell steps only; machine-learned potential, ±0.6 kcal/mol)

reaction energy, barrier in kcal/mol
C[C@@H]1P2OC2=C=N[C@]1(C)F → C/C=C(/C)F.N#CC1=PO1: 0.1, 17.9
CC1=CCC(=N)SC1 → C=CC(=C)C.N=C=S: 21.6, 51.2
COC1=CCCOC1=N → C=CC(=C=N)OC.C=O: 55.5, 70.6
CC1=CN(C)CC(=N)O1 → C/N=C/C(C)=O.C=C=N: 32.7, 71.1
CC1N=C=C(O)CO1 → C=C(O)C#N.CC=O: -35.2, 10.3
FC1=C(Br)[C@@H]2CC[C@H]1SN2 → C=C.FC1=CSNC=C1Br: 42.6, 64.2
COC1=C(F)OC=NC1 → C#N.C=C(OC)C(=O)F: -6.2, 34.0
OC1=C=C([SiH2]F)CCS1 → C=C(C#CO)[SiH2]F.C=S: 38.8, 46.4
C[C@@H]1N=C(N)N(C)C[C@@H]1C=N → C/C=N\C(N)=N\C.C=CC=N: 36.5, 57.8
CC1=C=NN[C@@](C)([C@@H](N)O)O1 → CC(=N)C(N)O.CC(=O)C#N: -54.7, 11.3
CSC1=CCONC1=O → C=CC(=C=O)SC.N=O: 52.8, 60.7
NC1(O)CCSC=N1 → C=C.N/C(O)=N\C=S: 21.9, 46.9